Isomers, calculated energies in kcal/mol (electronic energies, gas phase; best shapes found; ±0.6 kcal/mol)

CCSC(=O)CC(C)C  0.0
CCOC(=S)CC(C)C  12.0
CCS/C(O)=C/C(C)C  20.6

C=CS(=O)(=O)CCC#N  0.0
O=S1(=O)CC=C=NCC1  19.8
C=CS(=O)(=O)CC=C=N  25.2
C=CS(=O)(O)=CCC#N  47.0
C=C=S(=O)(O)CCC#N  56.7
C=C=S1(=O)CCC(=N)O1  59.7
O=S12=CCN=C(CC1)O2  61.6

CCN/N=C1/CCC1C  0.0
C=C/C(=C\C)NNCC  3.7
C=C/C(=C/C)NNCC  5.2
CCNNC1=CCC1C  9.7

O=C(S)OCCF  0.0
FC1(S)OCCO1  11.4
OCCOC(F)=S  15.4

CCC(/C=N\C)=N/C  0.0
C=NC/C(CC)=N/C  1.0
C=NC/C(CC)=N\C  2.1
C=NC1(CC)CN1C  15.0
C=N[C-](CC)[N+](=C)C  26.1

C=C(/C=C/C)CC(C)=S  0.0
C=C(/C=C\C)CC(C)=S  5.2
C=C=CC(C)SC(=C)C  20.4

C[C@H]1C(=O)NC[C@H]1C  0.0
C[C@H]1C(O)=NC[C@H]1C  12.3
CCC(C)CN=C=O  12.5
C=NC(=O)C(C)CC  26.9

C/N=C/CNC=S  0.0
CN1C=CNCS1  13.8
C=[NH+]/C=C\N(C)[S-]  33.7
C/N=C/C=[NH+]\C[S-]  40.7

C=C1CC(=S)SC1(C)C  0.0
CC(C)=C1CSC(=S)C1  0.6
C=C1CC(=S)SCC1C  3.4
C=C1C=C(S)SC1(C)C  4.3
C=C(C)C(=C)CC(=S)S  18.8
C=C(C=C=S)C(C)(C)S  28.8
CC1(C)S[C@]23C[C@@]12CS3  48.8

CC/C(N)=N\C(C)=O  0.0
CC1=NC(C)(N)CO1  6.8
CC(=N)COC(C)=N  19.6
CO/C(C)=N\C(C)=N  25.8